Lowest calculated barriers found (electronic energies, gas phase; reactants and products apart; closed-shell steps only; from a machine-learned potential)

**Cl[C@@H]1C2=C[C@@H]1NO2**

| product | barrier (kcal/mol) | reaction energy (kcal/mol) |
|---|---|---|
| O=C1[C@@H](Cl)[C@H]2N[C@@H]12 | 1.4 ± 2.1 | -119.0 ± 2.1 |
| Cl/C=C1/C=CNO1 | 5.8 ± 2.1 | -109.6 ± 2.1 |

**CC1=COC(Br)=C=C1Cl**

| product | barrier (kcal/mol) | reaction energy (kcal/mol) |
|---|---|---|
| C/C(C=O)=C(\Cl)C#CBr | 14.4 ± 0.6 | -11.3 ± 0.6 |
| CC1=C(Cl)C2=C(Br)OC12 | 60.8 ± 0.6 | +29.6 ± 0.7 |
| C/C=C(/Cl)C#CBr.[C-]#[O+] | 69.8 ± 0.7 | -7.9 ± 0.6 |

**C[C@@H]1CC(=N)[C@H]1Br**

| product | barrier (kcal/mol) | reaction energy (kcal/mol) |
|---|---|---|
| C[C@@H]1C[C@H]1C(=N)Br | 58.8 ± 0.5 | -0.8 ± 0.5 |
| Br.CC1=CC(=N)C1 | 61.4 ± 0.5 | +20.5 ± 0.5 |
| C=CC.N=C=CBr | 64.0 ± 0.5 | +37.1 ± 0.5 |
| CC(CBr)CC#N | 81.4 ± 0.6 | -21.5 ± 0.5 |
| C[C@@H]1C=C(N)[C@H]1Br | 81.8 ± 0.5 | +2.8 ± 0.5 |
| CC(C)C(Br)C#N | 84.7 ± 0.6 | -17.3 ± 0.5 |

**C#CC[C@H]1[C@@H]2[C@H](CC#N)[C@H]12**

| product | barrier (kcal/mol) | reaction energy (kcal/mol) |
|---|---|---|
| C#CC/C=C/C=C\CC#N | 65.1 ± 2.1 | -26.5 ± 0.7 |
| C#C/C=C\[C@@H]1C[C@@H]1CC#N | 84.8 ± 0.7 | -20.9 ± 0.7 |

**C=C=C(C)C(C)(S)Cl**

| product | barrier (kcal/mol) | reaction energy (kcal/mol) |
|---|---|---|
| C=[C-]/C(C)=C(\C)[SH+]Cl | 35.5 ± 0.6 | +26.0 ± 0.6 |
| C=C=C(C)C(C)=S.Cl | 35.6 ± 0.6 | +7.7 ± 0.6 |
| C#C/C(C)=C(/C)S.Cl | 39.3 ± 0.6 | +13.4 ± 0.6 |
| CC#CC.CC(=S)Cl | 41.6 ± 0.6 | +15.4 ± 0.6 |
| CC1=C(C)C(C)(Cl)S1 | 56.2 ± 2.1 | -20.3 ± 0.6 |

**COC(=O)[C@@H]1[C@H]2[C@H](B(O)O)[C@@H]12**

| product | barrier (kcal/mol) | reaction energy (kcal/mol) |
|---|---|---|
| COC(=O)/C=C\C=C/B(O)O | 62.5 ± 0.8 | -27.4 ± 0.8 |
| CO/C(O)=C1/[C@@H]2[C@@H](B(O)O)[C@H]12 | 81.0 ± 0.8 | +39.6 ± 0.8 |

**O=C[C@H]1[C@@H]2[C@H]1[C@H]2C(F)(F)F**

| product | barrier (kcal/mol) | reaction energy (kcal/mol) |
|---|---|---|
| O/C=C\C1C=C1C(F)(F)F | 55.7 ± 0.7 | +17.2 ± 0.7 |

**B[C@@H]1O[C@@H]1F**

| product | barrier (kcal/mol) | reaction energy (kcal/mol) |
|---|---|---|
| O=CCBF | 16.6 ± 0.4 | -73.6 ± 0.3 |
| FC1[BH2-]C=[O+]1 | 24.8 ± 0.3 | +8.5 ± 0.3 |

**C[SiH2]C#N.NN/C(F)=C/S**

| product | barrier (kcal/mol) | reaction energy (kcal/mol) |
|---|---|---|
| C[SiH2]C(=N)C(F)(C=S)NN | 33.4 ± 0.7 | +3.8 ± 0.7 |
| C[SiH2]/C=N/C(F)(C=S)NN | 37.9 ± 0.7 | +6.2 ± 0.7 |
| C[SiH2]C(=N)S/C=C(\F)NN | 46.7 ± 0.7 | -0.8 ± 0.7 |
| C[SiH2]C(=N)N(N)/C(F)=C/S | 60.0 ± 0.7 | -3.6 ± 0.7 |

**C/C(N)=C1/[C@H](O)NC=C[C@@H]1O**

| product | barrier (kcal/mol) | reaction energy (kcal/mol) |
|---|---|---|
| C/C(N)=C(/C=O)C(O)CC=N | 40.7 ± 0.8 | -0.8 ± 0.8 |
| C/C(N)=C(/C=O)C(O)/C=C\N | 44.9 ± 0.8 | -0.3 ± 0.8 |
| C/C(N)=C1/C=NC=CC1O.O | 51.6 ± 0.8 | +7.6 ± 0.8 |
| C=C(N)/C(=C/O)C(O)CC=N | 62.3 ± 0.8 | +9.0 ± 0.8 |

**CSCCCCC=O**

| product | barrier (kcal/mol) | reaction energy (kcal/mol) |
|---|---|---|
| C=CCSC.C=CO | 63.1 ± 0.6 | +31.4 ± 0.6 |
| C=CCCC=O.CS | 76.7 ± 2.1 | +23.1 ± 0.6 |
| C=CCCSC.C=O | 78.3 ± 0.6 | +31.6 ± 0.6 |
| CS[C@@H]1CCC[C@H]1O | 78.4 ± 0.6 | -7.3 ± 0.6 |
| C.O=C1CCCCS1 | 93.1 ± 2.1 | -10.2 ± 0.6 |

**C[C@@](N)(F)C1=CC[C@@H]1O**

| product | barrier (kcal/mol) | reaction energy (kcal/mol) |
|---|---|---|
| C=C/C(=C/O)C(C)(N)F | 24.7 ± 0.6 | -12.3 ± 0.6 |
| CC(=N)C1=CCC1O.F | 44.0 ± 0.7 | +13.9 ± 0.6 |
| C/C=C(\C=O)C(C)(N)F | 80.7 ± 0.6 | -16.3 ± 0.6 |
| C[C@@](N)(F)[C@@]12CC[C@@H]1O2 | 82.3 ± 0.6 | +9.2 ± 0.6 |